Loss of ethylene: 6 computed examples (electronic energies, gas phase; closed-shell steps only; from a machine-learned potential, ±0.7 kcal/mol)

barrier in kcal/mol
CCC(CN)C1=C(C)C1 | C=C.CC1C/C1=C\CN | 55.7
C=C(C#N)C(C)CC | C/C=C(\C)C#N.C=C | 57.9
CCC([SiH3])(Cl)/C(C)=C(\C)F | C/C(=C(/[SiH3])Cl)C(C)F.C=C | 60.2
CCOC(C(C)C)N(O)[SiH2]C | C=C.C[SiH2]N(O)C(O)C(C)C | 68.9
CCC(=C=O)C(C)P | C=C.CC(P)C#CO | 72.0
CCN(C=S)CP(C)S | C=C.CP(S)CNC=S | 85.8